Isomers, calculated energies in kJ/mol (gas phase, electronic energies; best shapes found)

CC(C)O[C@H]1C(=N)CC[C@H]1C < C=C(C)C(OC(C)C)C(=C)N < C=C(C)[C-](OC(C)C)C(=C)[NH3+]
0, 71 ± 3, 296 ± 3

CC(=O)NSCC(=O)CN < CC1=NSCC(O)(CN)O1 < CC(=O)NSC/C(O)=C\N < CC(=O)NSCC1(O)CN1
0, 8 ± 3, 35 ± 3, 90 ± 3

CC1=NC=CC1Cl < CC1=NC/C1=C\Cl < [C-]#[N+][C@@]1(C)C[C@H]1Cl < C[C@]12N=C[C@H]1[C@H]2Cl
0, 99 ± 2, 124 ± 2, 194 ± 2

COC(=O)/C=C/P(C)C < COC(O)=C=CP(C)C < C=[O+][C-](O)/C=C/P(C)C
0, 174 ± 3, 271 ± 3

C=C1C=C(SC)/C1=C(\C)Cl < C=C(Cl)/C=C(\C#CC)SC < C=C=CC(=C=C(C)Cl)SC < C#C[C@H]1C(SC)=C1[C@H](C)Cl < C#C/C=C(/[C-]=C(/C)Cl)[SH+]C
0, 36 ± 3, 93 ± 3, 161 ± 3, 338 ± 3

CC[C@H](C)[C@@]1(CF)C=CC=P1 < CCC(C)/C(=C/C=C=P)CF < CCC(C)/C(=C\C=C=P)CF < CC[C@H](C)[C@@]1(CF)C=CC#[PH]1
0, 127 ± 9, 130 ± 9, 259 ± 9